Addition: 25 computed examples (gas phase, electronic energies; relative to separate molecules; closed-shell steps only; machine-learned potential)

barrier, reaction energy in kcal/mol
C#CCCl.C=P>>PCC=C=CCl  19.4 ± 0.4  -27.3 ± 0.4
CON1CC1N.O=C=C1CNC1>>CON1CC1NC(O)=C1CNC1  22.4 ± 0.9  -18.5 ± 0.8
C#CCCl.C=CO>>C=C(CCl)CC=O  25.5 ± 0.5  -48.9 ± 0.5
Br.C=C(C)CCl>>CC(C)(Br)CCl  27.4 ± 0.4  -23.4 ± 0.5
N=C=C/N=C/N.O=C1OC1(O)Br>>N/C=N/C=C=N[C@]1(O)O[C@@]1(O)Br  31.2 ± 0.8  -15.2 ± 0.8
C#CC(C)Cl.C=CS/C=C/F>>CC(Cl)=C=CC(C)S/C=C/F  33.5 ± 0.8  -29.6 ± 0.8
C1=CCC=C1.O=CCCl>>Cl/C=C/OC1C=CCC1  35.5 ± 0.6  -4.1 ± 0.6
BrC1COCN1.C#CC1(S)CO1>>SC1(/[C-]=C/[NH+]2COCC2Br)CO1  37.6 ± 0.8  +30.1 ± 0.8
C#CNCN=S.CCCSPC>>C=C(NCN=S)P(C)SCCC  40.3 ± 2.2  -47.7 ± 2.2
C1=CCC=C1.N#CCCl>>ClC=C=NC1CC=CC1  44.3 ± 0.7  +8.9 ± 0.6
BC.ClCOc1ccccc1>>CBC1(OCCl)C=CCC=C1  45.0 ± 0.8  +4.5 ± 0.8
C=CO.ClCc1ccncc1>>O=CCC1CN=CC=C1CCl  46.5 ± 0.8  -1.0 ± 0.8
CC#CCCl.CO>>C/C=C(\CCl)OC  48.2 ± 0.5  -31.7 ± 0.5
C#N.Cc1ccc(CCl)cc1>>CC1=CC(C=N)/C(=C\Cl)C=C1  48.5 ± 0.8  +19.4 ± 0.8
C=CCCCl.NN>>NNCCCCCl  50.2 ± 0.5  -20.9 ± 0.5
C=[N+]=[N-].COCCl>>C=NNC(Cl)OC  52.9 ± 0.5  -21.0 ± 0.5
CSS/C=C\O.N=C(Cl)C1CN1>>CSSCC(O)N/C(Cl)=C1/CN1  53.0 ± 0.8  +2.9 ± 0.9
C=CC=C.OB(O)CCl>>C/C=C\COB(O)CCl  53.1 ± 0.6  -9.9 ± 0.6
C=CC(=C)C.C[Si](C)(C)CCl>>C/C=C(/C)CC[Si](C)(C)CCl  57.1 ± 2.1  -18.5 ± 0.8
C=CC(=C)C.CP(C)CCl>>CC(C)=CCCP(C)CCl  57.2 ± 2.1  -20.4 ± 0.7
ClCc1cccs1.c1cc[nH]c1>>Cl[C@H](c1cccs1)[C@@H]1C=CCN1  58.2 ± 0.8  +1.3 ± 0.8
BC.COc1ccc(CCl)cc1>>BCC1C=C(CCl)CC=C1OC  58.2 ± 0.8  +9.0 ± 0.9
ClCBr.c1cc[nH]c1>>Cl[C@H](Br)[C@H]1C=CCN1  58.6 ± 0.6  +1.4 ± 0.6
C=CO.ClCc1ccccc1>>O/C=C/C1(CCl)C=CCC=C1  62.1 ± 0.8  +12.2 ± 0.8
ClCCc1ccccc1.F>>FC1(CCCl)C=CCC=C1  66.8 ± 0.8  +21.1 ± 0.7